[R]C=O with nitrone: calculated barriers against R (gas phase, electronic energies; relative to separate molecules; closed-shell steps only; lowest routes found; ±0.6 kcal/mol)

R = cyanomethyl: C=[N+](C)[O-].N#CCC=O → C=NOC(CC#N)OC

| R | barrier (kcal/mol) | reaction energy (kcal/mol) |
|---|---|---|
| acetyl | 58.8 | -13.0 |
| allyl | 58.8 | -14.9 |
| 2-thienyl | 64.3 | -8.3 |
| hydroxymethyl | 58.6 | -13.9 |
| methoxymethyl | 58.5 | -14.1 |
| difluoromethyl | 55.9 | -17.7 |
| benzyl | 60.5 | -14.8 |
| methyl | 59.4 | -14.1 |
| cyanomethyl | 54.7 | -17.1 |